Computed reactant, transition state and product (gas phase, electronic energies; ±3 kJ/mol)

Fc1ccc(-c2ccco2)cc1.[OH-] → Fc1ccc(-c2[c-]cco2)cc1.O (hydrogen transfer between molecules)

21
reactant, positions in Å
C -0.01 0.25 -3.26
C 0.31 0.68 -1.93
C -0.19 -0.28 -1.11
O -0.80 -1.28 -1.83
C -0.68 -0.92 -3.14
C -0.18 -0.43 0.34
C -0.75 -1.55 0.95
C -0.74 -1.69 2.34
C -0.15 -0.69 3.09
F -0.13 -0.82 4.44
C 0.42 0.43 2.51
C 0.41 0.57 1.13
H 0.22 0.76 -4.18
H 0.85 1.58 -1.59
H -1.11 -1.61 -3.85
H -1.20 -2.32 0.34
H -1.17 -2.55 2.83
H 0.87 1.19 3.14
H 0.87 1.46 0.66
O 1.55 2.80 -0.39
H 2.13 3.55 -0.25

21
transition state, 25 kJ/mol above the reactant
C 0.01 0.30 -3.17
C 0.30 0.77 -1.84
C -0.17 -0.25 -1.06
O -0.71 -1.30 -1.79
C -0.59 -0.92 -3.09
C -0.19 -0.42 0.39
C -0.73 -1.56 0.99
C -0.74 -1.70 2.38
C -0.21 -0.69 3.15
F -0.21 -0.82 4.50
C 0.34 0.45 2.59
C 0.35 0.59 1.21
H 0.22 0.81 -4.10
H 0.90 1.92 -1.36
H -0.96 -1.62 -3.82
H -1.15 -2.34 0.37
H -1.16 -2.58 2.86
H 0.75 1.22 3.23
H 0.77 1.47 0.74
O 1.40 2.91 -0.82
H 2.31 2.92 -1.12

21
product, 15 kJ/mol relative to the reactant
C -0.04 0.28 -3.17
C 0.26 0.78 -1.84
C -0.19 -0.25 -1.06
O -0.74 -1.33 -1.78
C -0.62 -0.95 -3.08
C -0.21 -0.44 0.38
C -0.74 -1.59 0.98
C -0.75 -1.75 2.37
C -0.23 -0.74 3.15
F -0.24 -0.88 4.50
C 0.30 0.42 2.60
C 0.30 0.56 1.22
H 0.15 0.79 -4.10
H 1.07 2.29 -1.28
H -0.99 -1.65 -3.80
H -1.14 -2.37 0.35
H -1.16 -2.63 2.83
H 0.69 1.19 3.25
H 0.71 1.46 0.77
O 1.59 3.09 -0.92
H 2.49 2.86 -1.14

Changing bonds at start, saddle and product (Å; atoms numbered as listed): C2–H14 1.10, 1.38, 1.80; H14–O20 1.85, 1.23, 1.02


CSC=O.[BH4-] → CS.[BH3-]C=O

13
reactant, positions in Å
C 0.75 0.40 0.35
O 1.83 0.60 0.85
S -0.31 -0.98 0.77
C 0.74 -1.78 2.00
H 0.27 1.01 -0.43
H 1.02 -2.77 1.66
H 1.63 -1.17 2.11
H 0.21 -1.85 2.94
B -1.30 1.33 -2.06
H -0.81 2.38 -1.62
H -1.83 0.72 -1.13
H -2.12 1.59 -2.93
H -0.39 0.64 -2.52

13
transition state, 98 kJ/mol above the reactant
C 0.17 1.01 0.09
O 1.38 0.85 0.06
S -1.01 -1.24 0.81
C 0.64 -1.85 1.22
H -0.35 1.52 0.91
H 0.85 -2.79 0.70
H 1.39 -1.11 0.91
H 0.74 -2.01 2.29
B -0.80 1.30 -1.47
H -0.36 2.43 -1.50
H -1.97 1.24 -1.22
H -0.41 0.60 -2.37
H -0.58 0.20 -0.45

13
product, -40 kJ/mol relative to the reactant
C 0.49 1.77 0.34
O 1.32 1.13 0.99
S -1.44 -1.86 0.67
C 0.36 -2.02 0.55
H 0.25 2.79 0.74
H 0.65 -2.31 -0.46
H 0.84 -1.08 0.81
H 0.65 -2.80 1.25
B -0.31 1.35 -0.99
H -0.14 2.25 -1.81
H -1.51 1.37 -0.69
H 0.03 0.26 -1.42
H -1.51 -0.70 -0.01

Changing bonds at start, saddle and product (Å; atoms numbered as listed): C1–S3 1.78, 2.64, 4.12; B9–H13 1.23, 1.52, 2.57; C1–B9 3.29, 1.86, 1.60; S3–H13 3.67, 1.96, 1.34


B/C(=C(/C)C=C)C(N)O → B=C(/C(C)=C\C)C(N)O ([1,5] hydrogen shift)

21
reactant, positions in Å
B 0.14 -1.31 -1.27
C 0.02 0.01 -0.47
C 0.83 0.28 0.59
C 0.85 1.58 1.35
C 1.71 -0.77 1.08
C 1.39 -2.07 1.05
C -1.07 0.94 -0.92
N -2.41 0.49 -0.58
O -0.97 1.00 -2.33
H -0.84 -1.90 -1.60
H 1.19 -1.72 -1.64
H 1.83 1.73 1.80
H 0.13 1.57 2.17
H 0.63 2.44 0.72
H 2.68 -0.47 1.48
H 2.10 -2.84 1.34
H 0.39 -2.39 0.79
H -0.95 1.94 -0.49
H -2.49 -0.51 -0.72
H -2.61 0.68 0.39
H -1.81 1.34 -2.65

21
transition state, 55 kJ/mol above the reactant
B 0.22 -1.38 -1.02
C -0.03 -0.04 -0.43
C 0.80 0.30 0.66
C 0.83 1.65 1.32
C 1.64 -0.73 1.06
C 1.43 -1.95 0.38
C -1.13 0.87 -0.89
N -2.44 0.59 -0.30
O -1.24 0.73 -2.29
H -0.40 -2.19 -1.61
H 1.47 -1.65 -1.01
H 1.68 1.72 2.00
H -0.07 1.82 1.91
H 0.91 2.45 0.59
H 2.51 -0.58 1.69
H 2.17 -2.74 0.37
H 0.41 -2.38 0.48
H -0.90 1.91 -0.64
H -2.58 -0.41 -0.29
H -2.46 0.91 0.66
H -2.09 1.12 -2.53

21
product, 48 kJ/mol relative to the reactant
B 0.21 -1.31 -1.19
C -0.04 -0.06 -0.49
C 0.76 0.21 0.67
C 0.69 1.50 1.43
C 1.61 -0.80 1.03
C 1.53 -1.97 0.17
C -1.12 0.89 -0.94
N -2.33 0.88 -0.13
O -1.47 0.55 -2.26
H -0.11 -2.11 -1.98
H 1.63 -1.60 -0.95
H 1.46 1.54 2.20
H -0.28 1.63 1.92
H 0.83 2.35 0.76
H 2.34 -0.71 1.82
H 2.30 -2.73 0.22
H 0.54 -2.47 0.25
H -0.75 1.92 -0.91
H -2.52 -0.07 0.18
H -2.23 1.46 0.69
H -2.34 0.93 -2.40

Changing bonds at start, saddle and product (Å; atoms numbered as listed): B1–H11 1.19, 1.29, 1.47; C6–H11 2.72, 1.42, 1.19